[1,2] shift of a group, calculated (gas phase, no zero-point energy; closed-shell steps only; machine-learned potential)

barrier, reaction energy in kcal/mol
CC(C=O)=C1CC(NOCl)C1 | CC(C=O)=C1CC([NH+]([O-])Cl)C1 | 16.2 ± 2.1 | -9.2 ± 0.8
O=N[C@@H]1N[C@@]12CO2 | [O-]N1C=[NH+]C12CO2 | 26.6 ± 0.5 | -10.7 ± 0.5
O=N[C@@]12CC[C@@H]1CS2 | [O-][N+]1=C2CCC2CS1 | 31.4 ± 2.1 | -2.6 ± 0.6
O=C(F)SSF | O=C(F)S(F)=S | 57.3 ± 2.1 | 17.9 ± 0.5
N#CC1=NCCC1Br | [C-]#[N+]C1=NCCC1Br | 58.4 ± 0.6 | 19.5 ± 0.6
C#Cc1c[n+](C)[c-]n1C | C#Cc1cn(C)c(C)n1 | 59.8 ± 0.7 | -32.8 ± 0.6
C=C(C)[C@@]1(C)OCON[C@@H]1C | C=C(C)C1(C)OC[NH+]([O-])C1C | 63.9 ± 2.1 | 15.4 ± 0.8
CS/C(C=O)=C/N | CS[C]C(N)C=O | 71.5 ± 0.5 | 59.3 ± 0.5
CNC(PS)C(C)(C)C | CN[PH](S)=CC(C)(C)C | 71.6 ± 0.6 | 19.4 ± 0.6
CP[C@@H](Cl)O[C@@](C)(N)[C@@H](C)S | CC(S)C(C)(N)O[PH](C)=CCl | 74.4 ± 2.2 | 8.1 ± 0.8